Lowest calculated barriers found (gas phase, electronic energies)

reaction, barrier, reaction energy (kcal/mol)
NOC#CC1(S)CCCN1N >> N/N=C/CCC(S)=C=CON  34.7 ± 0.8  -8.8 ± 0.8
NOC#CC1(S)CCCN1N >> N/N=C\CCC(S)=C=CON  64.7 ± 2.1  -8.2 ± 0.8
NOC#CC1(S)CCCN1N >> NNCCCC(=S)C#CON  78.9 ± 0.8  9.2 ± 0.8